[1,5] hydrogen shift, calculated barrier and reaction energy (electronic energies, gas phase; closed-shell steps only)

barrier, reaction energy in kJ/mol
C/N=C(\CO)N(C)CS>>CN/C(CO)=[N+](/C)C[S-]  49 ± 3  40 ± 3
C=N/C(N=O)=N/C>>C=NC(N=C)=NO  94 ± 9  -79 ± 9
C=C/C=C(\O)C(C)(C)S>>C/C=C\C(=O)C(C)(C)S  109 ± 3  -28 ± 3
C/C=C(C=O)/C(O)=C\N>>C=CC(=C\O)/C(O)=C\N  142 ± 3  39 ± 3
C=CC(/C=C(\O)CC)=N\O>>C/C=C(/C=C(\O)CC)N=O  161 ± 3  80 ± 3
CC1=C(N)CON=C1>>CC1=CNOC=C1N  210 ± 2  68 ± 2
CC1=NC(Br)=C(C)CS1>>CC1=CSC(C)N=C1Br  212 ± 3  7 ± 3
CC(=N)S/C(C)=C1/CS1>>C=C([NH-])/[S+]=C(/C)C1CS1  265 ± 9  187 ± 9
C/C(=C/C=S)CO>>C=C(/C=C/S)CO  282 ± 2  11 ± 2
CSC1=C(C=N)C1>>CSC1=CC/1=C\N  291 ± 2  53 ± 2